Ring opening: 8 computed examples (electronic energies, gas phase; closed-shell steps only; from a machine-learned potential)

(reaction energy; kJ/mol)
COC1C2=C1OC2>>C=C1C(=O)C1OC  -239 ± 2
C=NN(CP)C1(O)NSS1>>C=NN(CP)/C(O)=[NH+]/S[S-]  -42 ± 3
C[C@]1(N)OP[C@@H]1N>>CC(=[NH2+])C(N)P[O-]  10 ± 2
CO[C@H]1C(CCl)=C[C@@H]1C>>C/C=C/C(=C/OC)CCl  -47 ± 3
C=C1C(C)=C(O)N1C>>C=C=C(C)/C(O)=N/C  -48 ± 2
CC[C@H]1C=C[C@@H]1C>>C/C=C/C=C/CC  -52 ± 1
CC1=CCON=C1C>>C=C/C(C)=C(/C)N=O  86 ± 2
C=C(CC)O[C@H](C)[C@@H]1NO1>>C=C(CC)OC(C)/C=[NH+]\[O-]  -34 ± 3